Easiest reactions found, calculated (gas phase, electronic energies; products apart; machine-learned potential)

{
 "reactant": "C=C(C)C(=C)OC#N",
 "reactions_kj_mol": [
  {
   "product": "C=C=C(C)CN=C=O",
   "barrier": 141,
   "reaction_energy": -39,
   "error": 2,
   "type": "[3,3] sigmatropic shift"
  },
  {
   "product": "C#CC(=C)C.N=C=O",
   "barrier": 185,
   "reaction_energy": 28,
   "error": 2,
   "type": "loss of isocyanic acid"
  },
  {
   "product": "CC1=C(OC#N)CC1",
   "barrier": 193,
   "reaction_energy": 40,
   "error": 3,
   "type": "ring closure (ring of 4)"
  },
  {
   "product": "[C-]#[N+]CC(=O)C(=C)C",
   "barrier": 264,
   "reaction_energy": -12,
   "error": 2,
   "type": "[2,3] sigmatropic shift"
  },
  {
   "product": "C=C1CC(=N)OC1=C",
   "barrier": 338,
   "reaction_energy": -83,
   "error": 2
  }
 ]
}

{
 "reactant": "C[C@H](Br)[C@@]1(CO)C[Si@@H]1C",
 "reactions_kj_mol": [
  {
   "product": "C=C(C[Si@H](C)O)[C@H](C)Br",
   "barrier": 125,
   "reaction_energy": -218,
   "error": 3
  },
  {
   "product": "C[C@H](Br)[C@H]1CO[Si@@H](C)C1",
   "barrier": 262,
   "reaction_energy": -228,
   "error": 3
  }
 ]
}

{
 "reactant": "NN1C[C@H]2C=NS[C@@H](O1)C2=S",
 "reactions_kj_mol": [
  {
   "product": "N=NC[C@H]1C=NS[C@@H](O)C1=S",
   "barrier": 130,
   "reaction_energy": -85,
   "error": 3
  },
  {
   "product": "N/N=C/[C@H]1C=NS[C@@H](O)C1=S",
   "barrier": 179,
   "reaction_energy": -107,
   "error": 9
  },
  {
   "product": "NN1CC2C=NSC(=C2S)O1",
   "barrier": 284,
   "reaction_energy": 156,
   "error": 3,
   "type": "[1,3] hydrogen shift"
  },
  {
   "product": "N[NH+]1CC2C=NSC(=C2[S-])O1",
   "barrier": 351,
   "reaction_energy": 273,
   "error": 3,
   "type": "hydrogen shift"
  }
 ]
}